Calculated reactions (electronic energies, gas phase; relative to separate molecules; closed-shell steps only; from a machine-learned potential)

CN(C)C1CCOCO1
→ CN(C)/C=C/COCO: Ea = 234 ± 3 kJ/mol
→ [CH]OCCC(O)N(C)C: Ea = 330 ± 3 kJ/mol
→ COCCC(=O)N(C)C: Ea = 400 ± 3 kJ/mol
→ CN1CCCC1OCO: Ea = 432 ± 9 kJ/mol

* * *

C=C=C1CCO1.CC1(NO)CN1
→ CC1(NOC/C=C2\CCO2)CN1: Ea = 207 ± 4 kJ/mol

* * *

NC(N)=C=C(N)CS
→ NC(N)=CC1(N)CS1: Ea = 56 ± 2 kJ/mol
→ N=C(N)/C=C(\N)CS: Ea = 175 ± 2 kJ/mol
→ C=S.NC#CC(N)N: Ea = 226 ± 2 kJ/mol
→ C=C(N)C(S)=C(N)N: Ea = 247 ± 9 kJ/mol

* * *

CBC=C=NN.CC[C@H]1N[C@H]1N
→ CCC(NC=[NH2+])[BH-](C)C=C=NN: Ea = 198 ± 4 kJ/mol

* * *

CS.N#Cc1ccc(C=[N+]=[N-])cc1
→ CSN/N=C/c1ccc(C#N)cc1: Ea = 160 ± 4 kJ/mol
→ CSN/N=C\c1ccc(C#N)cc1: Ea = 181 ± 9 kJ/mol
→ CN=[N+]=Cc1ccc(C#N)cc1.[SH-]: Ea = 281 ± 9 kJ/mol
→ CN(S)/N=C/c1ccc(C#N)cc1: Ea = 292 ± 4 kJ/mol

* * *

C/C=C(C)/C(=N\P)NC
→ CC/C(C)=C(\N=P)NC: Ea = 123 ± 3 kJ/mol